Computed activation energies (gas phase, electronic energies; relative to separate molecules; closed-shell steps only)

# S=NC1OCN[SiH2]O1

| product | barrier (kcal/mol) |
|---|---|
| O=CN[SiH2]O/C=N/S | 21.3 ± 2.1 |
| C1=N\SNCO[SiH2]O/1 | 23.5 ± 2.1 |
| C1=N\SOCN[SiH2]O/1 | 45.1 ± 2.1 |
| S/N=C1\OCN[SiH2]O1 | 55.5 ± 2.1 |

* * *

# CC(/C=N/O)CN

| product | barrier (kcal/mol) |
|---|---|
| C/C=C/NO.C=N | 51.3 ± 0.5 |
| CC(C#N)CN.O | 60.9 ± 0.5 |
| C=C(C)/C=N/O.N | 64.6 ± 0.5 |
| C[C@H]1CN[C@@H]1NO | 69.0 ± 0.5 |
| C/C(=C/NO)CN | 72.4 ± 0.5 |
| CC(CN)CN=O | 76.9 ± 0.5 |
| C=N.CC/C=N/O | 103.3 ± 0.5 |

* * *

# CC#CNO.CS/C(C)=N\O

| product | barrier (kcal/mol) |
|---|---|
| CSC(C)(NO)C(C)=C=NO | 19.9 ± 0.8 |
| CSC(C)(N=O)/C(C)=C/NO | 36.0 ± 0.8 |
| CS/C(C)=N\OC(C)[C]NO | 41.7 ± 0.8 |

* * *

# O/C(=C/[SiH3])CC#C[SiH3]

| product | barrier (kcal/mol) |
|---|---|
| C=C=C[SiH3].O=C=C[SiH3] | 48.3 ± 0.6 |
| OC1=C[SiH2]C([SiH3])=CC1 | 50.7 ± 0.6 |
| OC1=C[SiH2]/C(=C\[SiH3])C1 | 55.4 ± 0.6 |
| O=C(C[SiH3])CC#C[SiH3] | 57.4 ± 0.6 |
| OC1=C[SiH2]/C(=C/[SiH3])C1 | 58.6 ± 0.6 |
| O/C(=C/[SiH3])C1C=C1[SiH3] | 70.7 ± 0.6 |
| O.[SiH3]C#CC=C=C[SiH3] | 75.2 ± 0.6 |

* * *

# O[C@H]1[C@H]2CO[C@@H](F)[C@@]12O

| product | barrier (kcal/mol) |
|---|---|
| O=C1[C@@H](O)CCO[C@H]1F | 71.4 ± 0.6 |
| O=C1[C@@H](CO)CO[C@H]1F | 71.5 ± 0.7 |

* * *

# [BH3-][O+](C)CC(N)=O

| product | barrier (kcal/mol) |
|---|---|
| [BH3-][O+](C)CC(=N)O | 48.2 ± 0.5 |
| [BH3-]OCC(=[NH2+])OC | 59.0 ± 0.5 |
| BOCC(N)=O.C | 61.6 ± 0.6 |
| [BH3-][O+](C)/C=C(\N)O | 61.7 ± 0.5 |
| N=C1CO1.[BH3-][OH+]C | 61.9 ± 0.5 |
| [BH3-][O+]1CC(N)(O)C1 | 82.0 ± 0.5 |
| C[O+]1[BH2-]C(=O)C1.N | 91.2 ± 0.5 |

* * *

# CC(C)/C(O)=C/S

| product | barrier (kcal/mol) |
|---|---|
| CC(C)C(=O)CS | 38.4 ± 0.5 |
| CC(C)C(=O)C=S.[H][H] | 62.9 ± 0.5 |
| CC(C)C=C=O.S | 76.8 ± 0.5 |
| CC(C)=C=CS.O | 91.3 ± 0.5 |

* * *

# C=C=C=NC(C)(CN)CO

| product | barrier (kcal/mol) |
|---|---|
| C=C(CN)CO.C=CC#N | 34.1 ± 0.7 |
| C/C(=C/N)CO.C=CC#N | 34.8 ± 0.7 |
| C=CC1=NC(C)(CN)CO1 | 38.4 ± 0.7 |
| CC#CN1[C@H](N)[C@]1(C)CO | 70.0 ± 0.7 |